Substituent effects on [R]C=CC#N with ozone ([3+2] cycloaddition), computed (gas phase, no zero-point energy; relative to separate molecules; lowest routes found; machine-learned potential, ±0.7 kcal/mol)

R = 4-(trifluoromethyl)phenyl: N#C/C=C\c1ccc(C(F)(F)F)cc1.O=[O+][O-] → N#C[C@H]1OOO[C@H]1c1ccc(C(F)(F)F)cc1

barrier, kcal/mol
N#C/C=C\CF.O=[O+][O-] → N#C[C@H]1OOO[C@H]1CF: 7.1
CS(=O)/C=C\C#N.O=[O+][O-] → CS(=O)C1OOOC1C#N: 7.0
N#C/C=C\c1ccc(C(F)(F)F)cc1.O=[O+][O-] → N#C[C@H]1OOO[C@H]1c1ccc(C(F)(F)F)cc1: 7.6
C=CC/C=C\C#N.O=[O+][O-] → C=CC[C@H]1OOO[C@H]1C#N: 5.4
N#C/C=C\c1ccco1.O=[O+][O-] → N#C[C@H]1OOO[C@H]1c1ccco1: 8.6
C=CC#N.O=[O+][O-] → N#CC1COOO1: 6.4
N#C/C=C\C=O.O=[O+][O-] → N#C[C@H]1OOO[C@H]1C=O: 7.6